Isomers, calculated energies in kcal/mol (gas phase, electronic energies; best shapes found)

| isomer | energy |
|---|---|
| N/C(Cl)=C/C(=O)Cl | 0.0 |
| NC1=CC(Cl)(Cl)O1 | 34.1 ± 0.5 |
| NC1(Cl)C=C(Cl)O1 | 35.1 ± 0.5 |

---

| isomer | energy |
|---|---|
| B=NC=C=CC=N | 0.0 |
| BN=CC#CC=N | 8.7 ± 0.5 |
| N=CC1=C=CNB1 | 20.6 ± 2.1 |